Calculated start, saddle point and product (gas phase, electronic energies; ±0.6 kcal/mol)

CCCCCN(C)O → CCCC/C=N/C.O (loss of water)

23
reactant, positions in Å
C 0.91 -3.55 0.91
C 0.07 -2.54 0.14
C 0.43 -1.10 0.49
C -0.42 -0.08 -0.26
C -0.04 1.34 0.09
N -0.86 2.32 -0.61
C -0.54 3.67 -0.16
O -0.43 2.27 -1.99
H 1.97 -3.42 0.69
H 0.64 -4.57 0.65
H 0.77 -3.43 1.99
H -0.99 -2.70 0.36
H 0.19 -2.69 -0.93
H 1.49 -0.93 0.26
H 0.32 -0.95 1.56
H -1.47 -0.24 -0.02
H -0.30 -0.23 -1.34
H -0.21 1.51 1.16
H 1.02 1.52 -0.11
H -0.81 3.75 0.89
H -1.12 4.38 -0.74
H 0.52 3.89 -0.28
H -1.24 2.05 -2.45

23
transition state, 60.1 kcal/mol above the reactant
C 1.13 -3.47 0.88
C 0.06 -2.57 0.28
C 0.41 -1.09 0.40
C -0.67 -0.19 -0.18
C -0.35 1.28 0.02
N -1.08 2.17 -0.72
C -1.16 3.49 -0.14
O 0.71 2.45 -1.75
H 2.09 -3.32 0.37
H 0.87 -4.52 0.80
H 1.28 -3.24 1.94
H -0.90 -2.75 0.78
H -0.09 -2.82 -0.77
H 1.36 -0.90 -0.11
H 0.56 -0.84 1.45
H -1.63 -0.41 0.29
H -0.79 -0.37 -1.25
H -0.12 1.59 1.05
H 0.67 1.53 -0.60
H -2.02 3.47 0.54
H -1.35 4.23 -0.91
H -0.27 3.76 0.43
H 1.17 2.84 -2.51

23
product, -32.3 kcal/mol relative to the reactant
C 1.90 -2.88 0.67
C 0.53 -2.32 0.31
C 0.42 -0.83 0.61
C -0.95 -0.27 0.25
C -1.04 1.18 0.57
N -0.98 2.09 -0.32
C -1.03 3.47 0.12
O 0.10 0.88 -2.71
H 2.68 -2.37 0.11
H 1.96 -3.95 0.44
H 2.11 -2.75 1.73
H -0.25 -2.86 0.86
H 0.33 -2.48 -0.75
H 1.18 -0.29 0.04
H 0.62 -0.66 1.67
H -1.73 -0.81 0.80
H -1.13 -0.41 -0.82
H -1.12 1.46 1.63
H -0.33 1.41 -2.02
H -1.88 3.96 -0.35
H -0.13 3.98 -0.22
H -1.11 3.57 1.20
H -0.28 1.18 -3.53

Bond lengths, start to saddle to product (Å; atoms in order): C5–H19 1.10, 1.22, 2.70; N6–O8 1.45, 2.08, 2.89; O8–H19 2.49, 1.47, 0.97


C=C=C(C)C#CCl → C#CC(C)=C=CCl ([1,5] hydrogen shift)

12
reactant, positions in Å
C 2.27 -0.79 -0.41
C 1.04 -0.38 -0.24
C -0.20 0.03 -0.09
C -1.16 0.12 -1.25
C -0.70 0.41 1.20
C -1.18 0.75 2.25
Cl -1.81 1.21 3.69
H 2.53 -1.83 -0.33
H 3.06 -0.08 -0.64
H -0.67 -0.20 -2.17
H -2.03 -0.50 -1.08
H -1.50 1.15 -1.37

12
transition state, 61.8 kcal/mol above the reactant
C 1.87 -0.27 0.27
C 1.05 0.29 -0.53
C -0.34 0.40 -0.50
C -1.21 0.08 -1.67
C -0.77 0.45 0.81
C -0.24 -0.09 1.85
Cl -0.32 0.00 3.52
H 0.96 -0.67 1.24
H 2.92 -0.33 0.48
H -0.68 -0.56 -2.37
H -2.12 -0.41 -1.33
H -1.49 0.99 -2.19

12
product, -3.9 kcal/mol relative to the reactant
C 2.54 0.54 -0.77
C 1.39 0.29 -0.52
C 0.01 0.00 -0.28
C -0.94 0.16 -1.44
C -0.39 -0.37 0.92
C -0.81 -0.74 2.09
Cl -1.34 0.41 3.29
H -0.86 -1.76 2.42
H 3.56 0.77 -0.97
H -0.63 -0.48 -2.26
H -1.95 -0.12 -1.14
H -0.94 1.19 -1.79

Bond lengths, start to saddle to product (Å; atoms in order): C1–H8 1.08, 1.40, 5.21; C6–H8 5.20, 1.46, 1.08


CC(N=O)C(C)(O)O → C/C=N/O.CC(=O)O (loss of acetic acid)

17
reactant, positions in Å
C 1.53 -0.48 -0.84
C 0.20 0.23 -0.78
N 0.45 1.68 -0.96
O -0.48 2.27 -1.46
C -0.53 0.07 0.58
C -0.75 -1.39 0.92
O 0.24 0.60 1.63
O -1.79 0.69 0.53
H 2.05 -0.23 -1.76
H 2.15 -0.19 0.01
H 1.39 -1.56 -0.82
H -0.49 -0.09 -1.56
H -1.41 -1.44 1.78
H 0.19 -1.88 1.16
H -1.23 -1.90 0.08
H 0.14 1.55 1.62
H -1.81 1.33 -0.18

17
transition state, 20.8 kcal/mol above the reactant
C -1.34 -1.25 -0.53
C -0.92 0.19 -0.57
N -0.20 0.61 -1.61
O -0.00 1.88 -1.63
C 0.57 0.50 0.79
C 1.61 -0.52 0.44
O 0.79 1.76 0.62
O -0.09 0.17 1.93
H -2.36 -1.35 -0.91
H -1.32 -1.63 0.49
H -0.68 -1.85 -1.15
H -1.54 0.93 -0.07
H 2.42 -0.43 1.17
H 2.00 -0.31 -0.55
H 1.21 -1.52 0.48
H 0.49 2.04 -0.38
H -0.51 0.98 2.25

17
product, -26.9 kcal/mol relative to the reactant
C -2.38 -1.36 -0.62
C -1.98 0.05 -0.89
N -0.87 0.49 -0.47
O -0.68 1.82 -0.83
C 1.80 0.69 1.12
C 2.35 -0.28 0.13
O 1.53 1.84 0.91
O 1.64 0.13 2.33
H -2.54 -1.90 -1.55
H -3.32 -1.39 -0.07
H -1.61 -1.86 -0.04
H -2.64 0.71 -1.45
H 3.25 -0.75 0.53
H 2.57 0.23 -0.80
H 1.61 -1.06 -0.04
H 0.14 2.04 -0.37
H 1.25 0.82 2.89

Changing bonds at start, saddle and product (Å; atoms numbered as listed): C2–C5 1.55, 2.04, 4.34; O7–H16 0.96, 1.09, 1.89; O4–H16 3.23, 1.35, 0.97